Partners for CC(=O)CC(C)=O: lowest computed barriers found (electronic energies, gas phase; relative to separate molecules; ±0.6 kcal/mol)

| partner | products | barrier (kcal/mol) | reaction energy (kcal/mol) |
|---|---|---|---|
| furan | CC(=O)/C=C(\C)OC1CC=CO1 | 43.6 | 5.1 |
| dimethylborane | CB(C)OC(C)CC(C)=O | 3.6 | -52.7 |
| hydroxyborane | CC(=O)CC(C)OBO | 11.4 | -50.4 |
| hydrogen fluoride | CC(=O)CC(C)(O)F | 34.2 | -12.6 |
| ammonia | C[C@@]1(N)C[C@](C)(O)O1 | 27.8 | 1.2 |
| formonitrile oxide | CC(=O)CC1(C)OC=NO1 | 15.7 | -35.0 |
| hydrogen bromide | CC(=O)CC(C)(O)Br | 17.9 | -13.7 |
| ozone | CC(=O)CC1(C)OOOO1 | 19.1 | 6.6 |